Calculated reactions, lowest barriers found (gas phase, electronic energies; products apart; closed-shell steps only; machine-learned potential)

Reactions of C[C@@H](Cl)C1([C@H](C)F)CCC1
- C=CC1(C(C)Cl)CCC1.F: activation energy 254 ± 3 kJ/mol, ΔE +71 ± 3 kJ/mol
- C=C.C=C([C@@H](C)Cl)[C@H](C)F: activation energy 293 ± 9 kJ/mol, ΔE +103 ± 3 kJ/mol